[3,3] sigmatropic shift: 6 computed examples (gas phase, no zero-point energy; machine-learned potential)

reaction energy, barrier in kcal/mol
C=CC(C)CC(=C)CN → C=C(CN)CC/C=C/C: -1.3 ± 0.6, 34.7 ± 0.7
O=C1OC1C=S → O=c1ccso1: -32.3 ± 0.4, 33.4 ± 2.1
C#C[C@@H]1C(=C=C)CN[C@@H]1C → CC1C=C=CCC#CCN1: 4.0 ± 0.7, 30.8 ± 0.7
C/C=N/C(C)(S)C(=C=O)CC → CCC#COC(C)/N=C(/C)S: 30.1 ± 0.8, 49.7 ± 0.8
C#C[C@@](C)(Cl)[C@H](O)C=O → CC(Cl)=C=CO/C=C\O: 15.0 ± 0.6, 47.3 ± 0.6
C#CNC(N)(Cl)C(F)=S → N=C=CS/C(F)=C(\N)Cl: -8.8 ± 0.6, 23.9 ± 0.6